Lowest calculated barriers found (electronic energies, gas phase; relative to separate molecules; products apart, ions in contact; closed-shell steps only; machine-learned potential)

From CCN(C)/C(=N/N)OC

| product | barrier (kcal/mol) | reaction energy (kcal/mol) | kind |
|---|---|---|---|
| CCN(C)/C([O-])=N/[NH2+]C | 49.6 ± 0.7 | -11.0 ± 0.6 | [1,4] shift of a group |
| CCN(C)C#[N+][NH-].CO | 56.6 ± 0.6 | 47.7 ± 0.7 | loss of methanol |
| CC[N+](C)(C)/C([O-])=N/N | 59.3 ± 0.6 | -0.5 ± 0.6 | [1,3] shift of a group |
| C=C.CN/C(=N/N)OC | 77.6 ± 0.6 | 22.0 ± 0.6 | loss of ethylene |

---

From O=C(Br)C1BCO1

| product | barrier (kcal/mol) | reaction energy (kcal/mol) | kind |
|---|---|---|---|
| BrC1=COCBO1 | 9.8 ± 0.5 | -35.9 ± 0.5 | [1,3] shift of a group |

---

From C=C=C1SC1=O.CO/C(F)=C/F

| product | barrier (kcal/mol) | reaction energy (kcal/mol) | kind |
|---|---|---|---|
| C=C1C(=C=O)S[C@@](F)(OC)[C@@H]1F | 12.3 ± 0.9 | -64.5 ± 0.8 |  |

---

From COCN(CO)C(C)SC

| product | barrier (kcal/mol) | reaction energy (kcal/mol) | kind |
|---|---|---|---|
| C=O.COCNC(C)SC | 46.8 ± 0.7 | 20.0 ± 0.7 | loss of formaldehyde |
| COC[N+](C)(CO)C(C)[S-] | 73.5 ± 0.7 | 20.2 ± 0.7 | [1,3] shift of a group |
| C.C=O.COC/N=C\SC | 75.5 ± 0.7 | 31.5 ± 0.7 |  |
| C/C=N\COC.C=[OH+].C[S-] | 96.3 ± 2.1 | 89.0 ± 2.1 |  |

---

From CC[C@@H](OCN(C)N)[C@@H](C)O

| product | barrier (kcal/mol) | reaction energy (kcal/mol) | kind |
|---|---|---|---|
| C.CCC(C=O)OCN(C)N | 91.7 ± 0.8 | 13.6 ± 0.8 | loss of methane |

---

From C=CC(O)N=N.ON1CCC1Br

| product | barrier (kcal/mol) | reaction energy (kcal/mol) | kind |
|---|---|---|---|
| N=N[C@@H](O)CCON1CC[C@@H]1Br | 53.8 ± 0.9 | -14.0 ± 0.8 | addition |

---

From C=CC1CCCON1

| product | barrier (kcal/mol) | reaction energy (kcal/mol) | kind |
|---|---|---|---|
| C=CC(N)CCC=O | 60.7 ± 2.1 | -29.7 ± 0.6 |  |
| C=CC(=N)CCCO | 68.3 ± 2.1 | -28.8 ± 0.6 |  |

---

From CONP1ONC1C

| product | barrier (kcal/mol) | reaction energy (kcal/mol) | kind |
|---|---|---|---|
| CC=N.CONP=O | 23.7 ± 0.6 | -39.6 ± 0.6 | retro-[2+2] cycloaddition |
| COP1(=N)ONC1C | 42.1 ± 2.1 | -59.8 ± 0.6 | [1,2] shift of a group |
| CO/N=P/C(C)NO | 46.8 ± 0.6 | 11.9 ± 0.6 |  |
| COP1NONC1C | 47.4 ± 0.7 | -23.7 ± 0.6 |  |
| C/C=N\OPN.C=O | 63.8 ± 0.7 | -35.9 ± 0.6 | loss of formaldehyde |
| CON/P=C(\C)NO | 79.0 ± 0.6 | 14.4 ± 0.6 |  |